Calculated reactions, lowest barriers found (gas phase, no zero-point energy; relative to separate molecules; ±0.6 kcal/mol)

Reactant: C=C=COC(F)(F)F.P
Product: [CH2-]/C([PH3+])=C/OC(F)(F)F
Barrier: 30.3 kcal/mol
Reaction energy: 23.8 kcal/mol

Reactant: C=C=COC(F)(F)F.P
Product: C=C(P)COC(F)(F)F
Barrier: 54.5 kcal/mol
Reaction energy: -41.9 kcal/mol